Computed reactions, easiest found (gas phase, electronic energies; products apart; ±0.03 eV)

**C/C(Cl)=C1\C(=O)[C@@H]2O[C@H]12**
→ CC(Cl)=C=COC=C=O: barrier 1.91 eV, ΔE 0.76 eV
→ C=C(Cl)C1=C(O)[C@@H]2O[C@H]12: barrier 2.03 eV, ΔE 0.88 eV  ([1,5] hydrogen shift)
→ C=C(Cl)C1=CC(O)C1=O: barrier 2.91 eV, ΔE -0.77 eV
→ C=C=C1C(=O)[C@@H]2O[C@H]12.Cl: barrier 3.07 eV, ΔE 1.46 eV  (loss of hydrogen chloride)